Addition: 15 computed examples (electronic energies, gas phase; relative to separate molecules; closed-shell steps only)

reaction energy in eV
CC1=CC=C=C1.CN1NC1=C=O → CC1=CC=CC1C(=O)C1=NN1C: -4.68 ± 0.09
C#[N+][O-].ClC/C=C/c1cccs1 → [O-]/N=C\[s+]1cccc1/C=C/CCl: +1.12 ± 0.04
COc1ccc(/C=C/CCl)cc1.Cl → COc1ccc(C(Cl)CCCl)cc1: -0.73 ± 0.04
S/C=C/CCl.[N-]=[N+]=N → [N-]=[N+]=NC(CS)CCl: -0.81 ± 0.02
C=CCCl.C=CN(C)C → CN(C)CCC/C=C\Cl: -0.87 ± 0.03
CP(C)/C=C/CCl.c1ccoc1 → CP(C)[C@@H](/C=C\Cl)[C@H]1C=COC1: -0.20 ± 0.04
C=CO.CO/C=C/CCl → C=COC(CCCl)OC: -0.80 ± 0.03
CP(C)/C=C/CCl.CS → CSC(CCCl)P(C)C: -1.02 ± 0.03
C=CCCl.Oc1ccccc1 → CC(CCl)Oc1ccccc1: -0.80 ± 0.03
Cl.Fc1ccc(/C=C/CCl)cc1 → FC1=C[C@@H](Cl)[C@H](/C=C/CCl)C=C1: +0.90 ± 0.04
Cl/C=C\CCl.NO → NOC(Cl)CCCl: -1.01 ± 0.02
CC(=O)/C=C/CCl.CCO → CCOC(/C=C(\C)O)CCl: -0.22 ± 0.03
CS.O=C(O)/C=C/CCl → OC(O)=CC(CS)CCl: +0.07 ± 0.03
CCO.O/C=C\CCl → CCOC(CO)CCl: -0.63 ± 0.02
CC(=O)N/C=C\CCl.P → CC(N/C=C\CCl)OP: -0.07 ± 0.03